Lowest calculated barriers found (gas phase, no zero-point energy; reactants and products apart; machine-learned potential, ±3 kJ/mol)

Start: C[C@H]1NCCC(C)(C)[C@@]1(N)F
→ CC1NCCC(C)(C)C1=N.F: Ea = 154 kJ/mol, reaction energy 72 kJ/mol
→ C=CC(N)(F)C(C)(C)CCN: Ea = 299 kJ/mol, reaction energy 92 kJ/mol
→ C[C-]1NCCC(C)(C)C1([NH3+])F: Ea = 339 kJ/mol, reaction energy 327 kJ/mol
→ CC(C)CCNC(C)C(=N)F: Ea = 423 kJ/mol, reaction energy 77 kJ/mol

* * *

Start: C=CCCN=C=S.Nc1ccccc1
→ C=CCC/N=C(/S)Nc1ccccc1: Ea = 164 kJ/mol, reaction energy -4 kJ/mol
→ C=CCC/N=C1\S[C@H]2C=C[C@@H]1C=C2N: Ea = 173 kJ/mol, reaction energy 75 kJ/mol